Hydrogen shift, calculated (electronic energies, gas phase; closed-shell steps only; ±0.03 eV)

(barrier; eV)
- FC1C=CNCC1 → FC1C=C[NH2+]C[CH-]1: 3.23
- CC1=CC(C=O)CS1 → CC1=C/C(=C/[O-])C[SH+]1: 2.43
- C[C@H]1NCO[Si@@H]1N → CC1[NH2+]CO[Si-]1N: 2.96
- C=C1N=C=C(C)CNS1 → C=C1[N-]C=C(C)CN=[S+]1: 2.79
- N[C@]12C[C@H](CC1=C=O)N2 → N[C@]12C[C@H](C=C1[C-]=O)[NH2+]2: 3.22
- COC1=C(C)SCC1C → COC1=C(C)[SH+]C[C-]1C: 2.83
- C/C=C1\NCC(C)S1 → C/C=C1\[NH2+]C[C-](C)S1: 3.38
- CC[C@]1(N)CNCC[C@H]1O → CC[C@]1(N)C[NH2+]C[CH-][C@H]1O: 3.40
- S[C@H]1N[C@@]2(Cl)C[C@@H]1C2 → S[C@H]1[NH2+][C@@]2(Cl)[CH-][C@@H]1C2: 3.34